Calculated reactions, lowest barriers found (electronic energies, gas phase; products apart; closed-shell steps only; from a machine-learned potential, ±3 kJ/mol)

product, barrier, reaction energy (kJ/mol)

**NN[C@@H](P)CC(=O)O[C@@H](P)Br**
Br.NNC(P)CC(=O)OC=P	189	73  (loss of hydrogen bromide)
NN1C(=O)CC1P.OC(P)Br	189	66
N.N=C(P)CC(=O)OC(P)Br	243	-51  (loss of ammonia)
NNC(P)CC(=O)O.P=CBr	261	50
NNC1CC(=O)P1.OC(P)Br	293	111
NN[C@@H]1C[C@H](O[C@@H](P)Br)OP1	301	-17